Lowest calculated barriers found (electronic energies, gas phase; reactants and products apart; closed-shell steps only)

Reactions of O[C@@H]1OC(F)(F)[C@@H]2N=CBN12
→ O=CN1BC=NC1C(O)(F)F: Ea = 1.99 ± 0.03 eV   energy change -0.32 ± 0.03 eV
→ O=COC(F)(F)C1N=CBN1: Ea = 2.79 ± 0.03 eV   energy change -0.24 ± 0.03 eV
→ O[C@@H]1OC(F)(F)[C@@H]2[NH+]=C=[BH-]N12: Ea = 3.83 ± 0.03 eV   energy change 2.01 ± 0.03 eV  ([1,2] hydrogen shift)

---

Reactions of C[C@@H]1ON[C@@]2(C)O[C@@H]12
→ C[C@@H]1NO[C@@H](C)C1=O: Ea = 1.31 ± 0.02 eV   energy change -0.97 ± 0.02 eV
→ C=C1NO[C@@H](C)[C@@H]1O: Ea = 1.55 ± 0.03 eV   energy change -0.36 ± 0.02 eV
→ CC1=NO[C@@H](C)[C@@H]1O: Ea = 2.11 ± 0.02 eV   energy change -1.14 ± 0.02 eV
→ CC(=N)OCC(C)=O: Ea = 2.14 ± 0.03 eV   energy change -2.46 ± 0.02 eV
→ CC1=C(O)C(C)ON1: Ea = 2.40 ± 0.03 eV   energy change -0.39 ± 0.02 eV
→ CC1=CC(C)(O)NO1: Ea = 2.67 ± 0.02 eV   energy change -0.90 ± 0.02 eV
→ C=C[C@@H]1O[C@]1(C)NO: Ea = 2.92 ± 0.02 eV   energy change 0.41 ± 0.02 eV

---

Reactions of C#N.CC#CC1CO1
→ C=C=C(C=N)C1CO1: Ea = 1.37 ± 0.03 eV   energy change -0.49 ± 0.02 eV  (addition)
→ CC1=C=CCOC=N1: Ea = 1.98 ± 0.02 eV   energy change -0.88 ± 0.02 eV
→ C=NC(C)=C=C1CO1: Ea = 1.99 ± 0.02 eV   energy change 0.25 ± 0.02 eV  (addition)

---

Reactions of C/N=C/C(=N)F.C=C(F)CNN
→ CNC(C/C(F)=C/NN)C(=N)F: Ea = 1.38 ± 0.04 eV   energy change -0.91 ± 0.04 eV  (addition)
→ C=N[C@@H](C[C@H](F)CNN)C(=N)F: Ea = 1.45 ± 0.04 eV   energy change -0.97 ± 0.04 eV  (addition)
→ C=N[C@@H](C(=N)F)[C@](C)(F)CNN: Ea = 1.57 ± 0.04 eV   energy change -1.01 ± 0.04 eV  (addition)
→ C=C(F)CN(N)C(N)(F)/C=N/C: Ea = 1.63 ± 0.04 eV   energy change -0.82 ± 0.04 eV  (addition)

---

Reactions of C/C=N/C(NC)C1(CC)CC1
→ C=C[C@@H](CC)[C@H](/N=C/C)NC: Ea = 2.98 ± 0.09 eV   energy change -0.25 ± 0.03 eV
→ C/C=N/C=N/C.CCC1CC1: Ea = 4.46 ± 0.04 eV   energy change 0.68 ± 0.03 eV
→ C/C=N/C(NC)C1CC1.C=C: Ea = 5.02 ± 0.04 eV   energy change 1.14 ± 0.03 eV  (loss of ethylene)

---

Reactions of C1=CCC=C1.C1CO1
→ C1=C[C@@H]([C@@H]2CO2)CC1: Ea = 2.32 ± 0.01 eV   energy change -0.99 ± 0.01 eV  (addition)
→ C1=C[C@@H]([C@H]2CO2)CC1: Ea = 2.37 ± 0.02 eV   energy change -0.99 ± 0.01 eV  (addition)
→ C1=C[C@@H]2C[C@H]1CCO2: Ea = 2.63 ± 0.09 eV   energy change -1.71 ± 0.01 eV
→ C1=C[C@H]2COC[C@@H]1C2: Ea = 2.91 ± 0.01 eV   energy change -1.66 ± 0.01 eV

---

Reactions of CCCC(=O)N(C)S
→ CCC/C(=N\C)OS: Ea = 1.98 ± 0.03 eV   energy change 0.99 ± 0.02 eV  ([1,3] shift of a group)
→ CCC/C(=N\S)OC: Ea = 2.92 ± 0.02 eV   energy change 0.60 ± 0.02 eV  ([1,3] shift of a group)
→ CC/C=C(\O)N(C)S: Ea = 3.12 ± 0.02 eV   energy change 0.96 ± 0.02 eV  ([1,3] hydrogen shift)
→ CCC=C=O.CNS: Ea = 3.15 ± 0.02 eV   energy change 1.74 ± 0.02 eV
→ CCCC=O.CN=S: Ea = 3.65 ± 0.02 eV   energy change 2.13 ± 0.09 eV

---

Reactions of FC1CO1.NN
→ NNCC(O)F: Ea = 1.65 ± 0.02 eV   energy change -1.73 ± 0.02 eV
→ NNC(F)CO: Ea = 2.20 ± 0.02 eV   energy change -1.63 ± 0.02 eV

---

Reactions of C=P.CC(=O)C1CO1
→ C=C(OPC)C1CO1: Ea = 1.03 ± 0.03 eV   energy change -0.93 ± 0.02 eV  (addition)
→ CPO/C(C)=C1\CO1: Ea = 1.35 ± 0.02 eV   energy change -0.53 ± 0.02 eV  (addition)
→ C[C@@]1([O-])CP[O+]2C[C@H]21: Ea = 1.51 ± 0.03 eV   energy change 1.44 ± 0.02 eV  ([3+2] cycloaddition)
→ C=C(OCP)C1CO1: Ea = 1.55 ± 0.02 eV   energy change 0.04 ± 0.02 eV  (addition)
→ C=P[C@@](C)(O)[C@@H]1CO1: Ea = 1.59 ± 0.02 eV   energy change -0.59 ± 0.02 eV  (addition)
→ C=PO[C@@H](C)[C@@H]1CO1: Ea = 1.71 ± 0.02 eV   energy change -1.07 ± 0.02 eV  (addition)
→ C=PO[C@@H](C)[C@H]1CO1: Ea = 1.73 ± 0.02 eV   energy change -1.11 ± 0.02 eV  (addition)
→ CC(=O)C1CCPO1: Ea = 1.83 ± 0.03 eV   energy change -2.88 ± 0.02 eV

---

Reactions of C/N=C(\F)C#N.NCNS
→ C/N=C(\F)C(=N)N(S)CN: Ea = 1.86 ± 0.03 eV   energy change -0.85 ± 0.03 eV  (addition)
→ CN(SNCN)C(F)=C=N: Ea = 2.14 ± 0.09 eV   energy change 0.70 ± 0.03 eV  (addition)

---

Reactions of C=CO.N#Cc1ccc(C2CO2)cc1
→ N=C(CC=O)c1ccc(C2CO2)cc1: Ea = 1.05 ± 0.04 eV   energy change -0.64 ± 0.04 eV  (addition)
→ O[C@@H]1CN=C=C2C=CC([C@H]3CO3)=C[C@H]21: Ea = 2.63 ± 0.04 eV   energy change 1.99 ± 0.04 eV  ([4+2] cycloaddition)
→ CCO.N#Cc1ccc(C2[C]O2)cc1: Ea = 3.13 ± 0.10 eV   energy change 1.62 ± 0.04 eV

---

Reactions of NC(=O)C1CO1.Oc1ccccc1
→ N[C@@](O)([C@@H]1CO1)[C@@H]1C=CC=CC1=O: Ea = 1.51 ± 0.04 eV   energy change 0.78 ± 0.04 eV  (addition)
→ N[C@@](O)([C@H]1CO1)[C@H]1C=CC=CC1=O: Ea = 1.57 ± 0.04 eV   energy change 0.97 ± 0.04 eV  (addition)
→ NC(=O)C1CO1.O=C1C=CC=CC1: Ea = 1.74 ± 0.04 eV   energy change 0.82 ± 0.04 eV  (hydrogen shift, carried by another molecule)
→ N[C@@]1([C@H]2CO2)O[C@H]2C=C[C@]1(O)C=C2: Ea = 2.48 ± 0.04 eV   energy change 1.69 ± 0.04 eV  ([4+2] cycloaddition)
→ N=C(O[C@@H]1C=CCC=C1O)[C@H]1CO1: Ea = 2.58 ± 0.04 eV   energy change 1.20 ± 0.04 eV  (addition)
→ N=C(O[C@@H]1C=CC=C(O)C1)[C@@H]1CO1: Ea = 2.66 ± 0.04 eV   energy change 1.32 ± 0.04 eV  (addition)
→ N=C(O[C@@H]1C=CC(O)=CC1)[C@H]1CO1: Ea = 2.71 ± 0.04 eV   energy change 1.44 ± 0.04 eV  (addition)
→ NC(=O)[C@@]1([C@H]2C=CCC(O)=C2)CO1: Ea = 3.06 ± 0.04 eV   energy change 0.26 ± 0.04 eV  (addition)
→ NC(=O)[C@@H]1O[C@@H]1C1(O)C=CCC=C1: Ea = 3.06 ± 0.04 eV   energy change 0.49 ± 0.04 eV  (addition)
→ N=C(O[C@@H]1C=CC(O)=CC1)[C@@H]1CO1: Ea = 3.12 ± 0.04 eV   energy change 1.37 ± 0.04 eV  (addition)
→ O=C(N[C@@H]1C=CC=C(O)C1)[C@H]1CO1: Ea = 3.26 ± 0.04 eV   energy change 0.51 ± 0.04 eV  (addition)
→ NC(=O)[C@@H]1O[C@@H]1[C@@H]1C=CCC=C1O: Ea = 3.36 ± 0.04 eV   energy change 0.28 ± 0.04 eV  (addition)